Partners for N#C/C=C\[SiH3]: lowest calculated barriers found (gas phase, no zero-point energy; reactants and products apart)

| partner | products | barrier (kcal/mol) | reaction energy (kcal/mol) |
|---|---|---|---|
| pyridine | N#C[C@H]1[C@@H]2C=C[C@@H](N=C2)[C@H]1[SiH3] | 26.8 ± 0.8 | -2.3 ± 0.8 |
| aniline | N#C[C@H](C[SiH3])[C@H]1C=CC=CC1=N | 36.5 ± 0.8 | 2.1 ± 0.8 |
| boron trifluoride | FBF.N#C/C=C\[SiH2]F | 25.7 ± 0.6 | 0.3 ± 0.6 |
| methanethiol | CSC([SiH3])CC#N | 46.9 ± 0.5 | -22.4 ± 0.5 |
| dimethylamine | CN(C)C(C#N)C[SiH3] | 38.9 ± 0.6 | -22.5 ± 0.6 |
| cyclopentadiene | N#C[C@H]1[C@@H]([SiH3])[C@@H]2C=C[C@H]1C2 | 12.4 ± 0.7 | -27.5 ± 0.7 |
| isoprene | CC1=CC[C@H]([SiH3])[C@H](C#N)C1 | 18.2 ± 0.7 | -42.7 ± 0.7 |
| hydrogen fluoride | N#C/C=C\[SiH2]F.[H][H] | 32.7 ± 0.4 | -27.4 ± 0.4 |
| hydrogen cyanide | N#CC(C=N)C=[SiH2] | 46.8 ± 0.5 | 12.1 ± 0.5 |
| formic acid | N=C(/C=C\[SiH3])OC=O | 22.4 ± 0.6 | -2.9 ± 0.6 |
| hydrogen chloride | N=C(Cl)/C=C\[SiH3] | 34.8 ± 0.5 | -5.6 ± 0.4 |